Calculated reactions, lowest barriers found (gas phase, no zero-point energy; products apart, ions in contact; closed-shell steps only; machine-learned potential)

Reactions of OC1(Cl)CN=C(Br)OOO1

| product | reaction energy (kJ/mol) | barrier (kJ/mol) | kind |
|---|---|---|---|
| O=[O+]/C(Br)=N\CC(=O)O.[Cl-] | +40 ± 9 | 109 ± 9 | loss of chloride |
| Cl.O=C1CN=C(Br)OOO1 | -6 ± 3 | 121 ± 3 | loss of hydrogen chloride |
| O=C(O)C/N=C(/Br)OOCl | -99 ± 3 | 166 ± 9 |  |
| O=C(Cl)C/N=C(/Br)OOO | -3 ± 3 | 191 ± 3 |  |

* * *

Reactions of CC1=C(CBr)N(O)C1

| product | reaction energy (kJ/mol) | barrier (kJ/mol) | kind |
|---|---|---|---|
| C=C(C)/C(CBr)=N/O | -83 ± 2 | 87 ± 2 | ring opening |
| Br.C=C1CN(O)C1=C | +82 ± 2 | 181 ± 2 | loss of hydrogen bromide |
| CC1(O)CN=C1CBr | -157 ± 2 | 200 ± 2 | [1,3] shift of a group |

* * *

Reactions of CC[C@@H](S)C#C[C@@H](C)N

| product | reaction energy (kJ/mol) | barrier (kJ/mol) | kind |
|---|---|---|---|
| C=C.CC(N)C=C=CS | +111 ± 3 | 250 ± 3 | loss of ethylene |
| CC[C@H]1S/C1=C/[C@@H](C)N | -45 ± 3 | 254 ± 3 |  |
| CCC=C=C=C(C)N.S | +83 ± 3 | 272 ± 3 | loss of hydrogen sulfide |
| C#CC(S)CC.CC=N | +87 ± 3 | 303 ± 3 |  |
| C=CC#CC(S)CC.N | +59 ± 3 | 304 ± 3 | loss of ammonia |
| CC[C@@H](S)/C=C1/N[C@@H]1C | +25 ± 3 | 382 ± 3 |  |